Calculated reactions, lowest barriers found (gas phase, electronic energies; products apart; machine-learned potential)

C/N=C1/C[C@@H](F)[C@@H](Cl)O1

| product | barrier (kJ/mol) | reaction energy (kJ/mol) |
|---|---|---|
| C/N=C(\Cl)CC(F)C=O | 169 ± 3 | 31 ± 3 |
| C/N=C1/C=CC(Cl)O1.F | 269 ± 3 | 34 ± 3 |

CC(=O)c1cccc(C2CO2)c1

| product | barrier (kJ/mol) | reaction energy (kJ/mol) |
|---|---|---|
| CC(=O)c1cccc(CC=O)c1 | 226 ± 9 | -88 ± 2 |
| CC(=O)c1cccc(C(C)=O)c1 | 269 ± 9 | -124 ± 2 |
| CC(=O)C1=C/C(=C/C=O)CC=C1 | 337 ± 9 | 16 ± 2 |

C=C(F)C1=CC2CN12

| product | barrier (kJ/mol) | reaction energy (kJ/mol) |
|---|---|---|
| C=C(F)C1=NCC=C1 | 109 ± 9 | -221 ± 2 |
| C=C(F)C1=N[C@@H]2C[C@H]12 | 114 ± 2 | -26 ± 2 |
| C=C(F)C1=NC=CC1 | 294 ± 3 | -218 ± 2 |